[1,2] shift of a group: 10 computed examples (electronic energies, gas phase; closed-shell steps only; from a machine-learned potential)

(barrier; kJ/mol)
- BC(C)(N)CNC → CNC[BH2-]C(C)=[NH2+]: 33 ± 2
- OS[C][S-] → OC(=S)[S-]: 62 ± 1
- N=C1CCN(Br)S1 → N=C1CCN=S1Br: 107 ± 9
- CCC(C)ON=S → CCC(C)OS#N: 167 ± 9
- CCC(N)(C#CF)[SiH2]C → CC/C([C]F)=C(/N)[SiH2]C: 241 ± 3
- CCC1=C(Cl)SCC1 → CCC1(Cl)[C]SCC1: 261 ± 2
- C=N[C@@H]1C(=N)[C@@H](O)[C@H]1F → C=N[C@@H]1N[C][C@@H](O)[C@H]1F: 265 ± 9
- C=C1N=C(OCC)SNS1 → C=C1N=C(OCC)[NH+]([S-])S1: 292 ± 9
- C/C=C/CP(Cl)C(C)(C)N → C/C=C/CP(N)(Cl)=C(C)C: 322 ± 3
- CC[SiH](C)N(C)SC(C)C → C[CH-][S+](C)N(C)[SiH](C)CC: 353 ± 3